Calculated reactions, lowest barriers found (electronic energies, gas phase; products apart; machine-learned potential)

{
  "reactant": "CCC1CN1C(=O)O",
  "reactions_kcal_mol": [
    {
      "product": "CCC1CN1.O=C=O",
      "barrier": 35,
      "reaction_energy": -1,
      "error": 1,
      "type": "loss of carbon dioxide"
    },
    {
      "product": "C/C=C/CN=C(O)O",
      "barrier": 40,
      "reaction_energy": 4,
      "error": 1
    },
    {
      "product": "CC/C=C/N=C(O)O",
      "barrier": 58,
      "reaction_energy": 2,
      "error": 1
    },
    {
      "product": "C/C=C/CNC(=O)O",
      "barrier": 59,
      "reaction_energy": -17,
      "error": 1
    },
    {
      "product": "CCC(O)CN=C=O",
      "barrier": 60,
      "reaction_energy": -8,
      "error": 1
    },
    {
      "product": "C=C(CC)N=C(O)O",
      "barrier": 62,
      "reaction_energy": -3,
      "error": 2
    },
    {
      "product": "CCC(CO)N=C=O",
      "barrier": 62,
      "reaction_energy": -7,
      "error": 1
    },
    {
      "product": "CC/C(C)=N\\C(=O)O",
      "barrier": 64,
      "reaction_energy": -17,
      "error": 2
    },
    {
      "product": "O.O=C1CCC2CN12",
      "barrier": 91,
      "reaction_energy": 17,
      "error": 1,
      "type": "loss of water"
    }
  ]
}

{
  "reactant": "CC(O)C(C)(C)N=O",
  "reactions_kcal_mol": [
    {
      "product": "CC(C)=NO.CC=O",
      "barrier": 29,
      "reaction_energy": -3,
      "error": 1,
      "type": "loss of acetaldehyde"
    },
    {
      "product": "CC(C)=[NH+][O-].CC=O",
      "barrier": 43,
      "reaction_energy": 8,
      "error": 1,
      "type": "loss of acetaldehyde"
    },
    {
      "product": "C=CO.CC(C)=NO",
      "barrier": 44,
      "reaction_energy": 7,
      "error": 1
    },
    {
      "product": "C=CC(C)(C)N=O.O",
      "barrier": 71,
      "reaction_energy": 16,
      "error": 1,
      "type": "loss of water"
    }
  ]
}